Calculated reactions, lowest barriers found (gas phase, electronic energies; relative to separate molecules; closed-shell steps only)

product, barrier, reaction energy (kcal/mol)

Start: CC1C=CCN1
C=C/C=C\CN	67.4 ± 0.4	10.6 ± 0.4
C[C@@]12C[C@@H]1CN2	67.8 ± 0.4	27.5 ± 0.4
CC1=C[CH-]C[NH2+]1	73.2 ± 0.4	46.8 ± 0.4  ([1,2] hydrogen shift)
C=CC/N=C/C	87.1 ± 0.5	10.3 ± 0.4
C=CC/N=C\C	88.4 ± 0.5	13.4 ± 0.4
C=CC(C)N=C	92.6 ± 0.5	13.2 ± 0.4

---

Start: C/C(=C\S)ON.CSC1(S)NS1
CS[C@@]1(S[C@@H](S)[C@H](C)ON)NS1	43.0 ± 0.9	-20.6 ± 0.8  (addition)

---

Start: NC1(N)CC1F.O=C1CPC1=O
N[C@@]1(NC(=O)C(=O)CP)C[C@H]1F	21.1 ± 0.9	-37.1 ± 0.8
N[C@@]1(NC(=O)PCC=O)C[C@H]1F	45.5 ± 0.9	-32.4 ± 0.8